Partners for C#CC=C: lowest computed barriers found (electronic energies, gas phase; relative to the pair in contact; products in contact; closed-shell steps only; from a machine-learned potential)

hydroxide: O.[CH-]=C=C=C, barrier 1.2 ± 0.2 kcal/mol, ΔE -3.4 ± 0.2 kcal/mol
methanethiolate: [CH-]=C=CCSC, barrier 4.2 ± 0.4 kcal/mol, ΔE +2.2 ± 0.4 kcal/mol
cyanide: C#N.[C-]#CC=C, barrier 11.7 ± 0.4 kcal/mol, ΔE +10.7 ± 0.4 kcal/mol
nitrite: [CH-]=C(C=C)ON=O, barrier 21.1 ± 0.5 kcal/mol, ΔE +19.1 ± 0.5 kcal/mol
chloride: [CH-]=CC(=C)Cl, barrier 67.0 ± 0.4 kcal/mol, ΔE +43.2 ± 0.4 kcal/mol